Substituent effects on [R]C(C=C)S(C)=O ([2,3] sigmatropic shift), computed (gas phase, no zero-point energy; lowest routes found; ±0.6 kcal/mol)

R = hydroxymethyl: C=CC(CO)S(C)=O → CSOC/C=C/CO

| R | barrier relative to R = H (kcal/mol) | reaction energy (kcal/mol) |
|---|---|---|
| formyl | -8 | 0 |
| cyano | -7 | 0 |
| trifluoromethyl | -5 | 1 |
| methylthio | -5 | 3 |
| isopropyl | -4 | 2 |
| bromo | -3 | 4 |
| cyanomethyl | -3 | 4 |
| carboxymethyl | -2 | 4 |
| cyclopropyl | -1 | 5 |
| H | 0 | 5 |
| hydroxymethyl | 3 | 8 |
(R = H: 27 kcal/mol)